Isomers by computed energy, kcal/mol (gas phase, electronic energies; best shapes found)

| isomer | energy |
|---|---|
| CCC(CC)SC(C)NC=O | 0.0 |
| CCC(CC)SC(N)CC=O | 15.6 ± 0.8 |
| CCC(C=O)(CC)SC(C)N | 16.4 ± 0.8 |
| CCC1(CC)[CH-][OH+]CC(N)S1 | 96.0 ± 0.8 |

---

| isomer | energy |
|---|---|
| O=C1CPNOCCO1 | 0.0 |
| O=C1CPN1OCCO | 9.6 ± 0.6 |
| OC12CPN1OCCO2 | 17.7 ± 0.6 |

---

| isomer | energy |
|---|---|
| S=C1C=C2SNCC2S1 | 0.0 |
| N=CC1SC(=S)CC1=S | 6.3 ± 0.7 |
| N=CC1=[S+]C(=S)CC1[S-] | 47.4 ± 2.1 |

---

| isomer | energy |
|---|---|
| O=C1CCC(F)=C1F | 0.0 |
| C=C/C(F)=C(/F)C=O | 22.4 ± 0.6 |
| O=C(F)C(F)=C1CC1 | 22.9 ± 0.6 |
| O=C=C(F)C1(F)CC1 | 43.6 ± 0.6 |

---

| isomer | energy |
|---|---|
| O=C(S)CCS | 0.0 |
| OC(=S)CCS | 3.1 ± 0.4 |
| OC1(S)CCS1 | 15.2 ± 0.4 |
| O/C(S)=C\CS | 17.4 ± 0.4 |
| O/C(S)=C/CS | 18.8 ± 0.4 |

---

| isomer | energy |
|---|---|
| C=CC(=O)CSC | 0.0 |
| C=C/C(O)=C/SC | 6.6 ± 0.5 |
| CSC1CC=C1O | 17.4 ± 0.5 |
| C/C=C([O-])/C=[S+]\C | 32.2 ± 2.1 |
| C/C=C([O-])/C=[S+]/C | 32.8 ± 2.1 |

---

| isomer | energy |
|---|---|
| CB1SC[C@H](C)[C@H]1O | 0.0 |
| CB1COCCCS1 | 13.1 ± 0.6 |
| C=CCSB(C)CO | 24.9 ± 0.6 |
| C[B-]12C[O+]1CCCS2 | 28.9 ± 0.6 |
| CB(CO)SC1CC1 | 30.0 ± 0.6 |

---

| isomer | energy |
|---|---|
| C[SiH2]C1(C)CC=C(C)N1 | 0.0 |
| C/C=C1/C[C@](C)(N)[Si@H]1C | 11.6 ± 0.6 |
| CC#CCC(C)(N)[SiH2]C | 26.3 ± 0.6 |

---

| isomer | energy |
|---|---|
| C=C=C(C#N)CCOC | 0.0 |
| COCC1C(C)=C1C#N | 14.3 ± 0.6 |
| C=C1C(=C=N)C1COC | 37.5 ± 0.6 |

---

| isomer | energy |
|---|---|
| CN[C@]1(N)P[C@H]1C | 0.0 |
| C=CC(N)(P)NC | 8.1 ± 0.5 |
| CN[C@]1(P)N[C@H]1C | 15.0 ± 0.5 |